Computed reactions, easiest found (electronic energies, gas phase; relative to the pair in contact; products in contact; from a machine-learned potential)

reaction, barrier, reaction energy (kcal/mol)
C=[N+]=[N-].[C-]#N>>C#N.[CH-]=[N+]=[N-],12.6 ± 0.4,12.0 ± 0.4
C=[N+]=[N-].[C-]#N>>C=NN=C=[N-],15.9 ± 0.3,-17.8 ± 0.4
C=[N+]=[N-].[C-]#N>>N#N.[CH2-]C#N,27.4 ± 0.3,-44.5 ± 0.4
C=[N+]=[N-].[C-]#N>>[C-]#[N+][N-]N=C,28.6 ± 0.3,23.9 ± 0.4
C=[N+]=[N-].[C-]#N>>N#N.[C-]#[N+][CH2-],32.1 ± 0.3,-11.6 ± 0.4
[C-]#N.[N-]=[N+]=COc1ccccc1>>N#C[N-]/N=C/Oc1ccccc1,13.2 ± 0.9,-27.5 ± 0.9
[C-]#N.[N-]=[N+]=COc1ccccc1>>N#C[CH-]Oc1ccccc1.N#N,22.3 ± 0.9,-49.6 ± 0.8
[C-]#N.[N-]=[N+]=COc1ccccc1>>N#Cc1ccccc1.[N-]=NC=O,30.0 ± 0.9,-7.2 ± 0.9
[C-]#N.[N-]=[N+]=COc1ccccc1>>N#CC=[N+]=[N-].[O-]c1ccccc1,33.8 ± 0.8,-29.0 ± 0.9
COC(=O)C=[N+]=[N-].[C-]#N>>CO/C([O-])=C/N=N\C#N,8.5 ± 0.6,-17.3 ± 0.6
COC(=O)C=[N+]=[N-].[C-]#N>>[C-]#[N+]/N=N\C=C(/[O-])OC,21.0 ± 0.6,19.1 ± 0.6
O=P([O-])(O)O.[N-]=[N+]=CC(F)F>>N#N.O=P([O-])(O)OCC(F)F,35.8 ± 0.8,-49.0 ± 0.8
O=P([O-])(O)O.[N-]=[N+]=CC(F)F>>N#N.O=P([O-])(O)[OH+][CH-]C(F)F,38.0 ± 0.8,16.2 ± 0.8
O=P([O-])(O)O.[N-]=[N+]=CC(F)F>>[O-]P1(O)(O)ON=NC1C(F)F,57.3 ± 0.8,44.9 ± 0.8
O=P([O-])(O)O.[N-]=[N+]=CC(F)F>>O=P([O-])(O)ON/N=C/C(F)F,71.0 ± 0.8,26.5 ± 0.8
CS(=O)(=O)C=[N+]=[N-].C[S-]>>CS.CS(=O)([O-])=C=[N+]=[N-],3.0 ± 0.6,0.1 ± 0.6
CS(=O)(=O)C=[N+]=[N-].C[S-]>>CS/N=N\C=S(C)(=O)[O-],9.6 ± 0.6,-6.7 ± 0.6
C[S-].Cc1ccc(C=[N+]=[N-])cc1>>CS[N-]/N=C/c1ccc(C)cc1,9.6 ± 0.8,1.1 ± 0.8
C[S-].Cc1ccc(C=[N+]=[N-])cc1>>Cc1ccc(/C=N/NC[S-])cc1,30.3 ± 0.9,-15.1 ± 0.8
C=[N+]=[N-].C[S-]>>C=N[N-]SC,8.9 ± 0.4,4.4 ± 0.3
C=[N+]=[N-].C[S-]>>N#N.[CH2-]SC,22.3 ± 0.4,-20.1 ± 0.4
C=[N+]=[N-].C[S-]>>C=NNC[S-],32.8 ± 0.3,-16.6 ± 0.4
C=[NH2+].[N-]=[N+]=CC(F)F>>C=N.N#[N+]CC(F)F,7.0 ± 0.6,3.6 ± 0.6
C=[NH2+].[N-]=[N+]=CC(F)F>>C=N.F.N#[N+]/C=C\F,10.0 ± 0.6,7.3 ± 0.6
C=[NH2+].[N-]=[N+]=CC(F)F>>C=N.F.N#[N+]/C=C/F,10.3 ± 0.6,3.3 ± 0.6
C=[NH2+].[N-]=[N+]=CC(F)F>>NC/[NH+]=N/C=C(F)F,62.4 ± 0.6,-2.0 ± 0.6
C=[N+]=[N-].C=[NH2+]>>C=N.C[N+]#N,1.1 ± 0.3,-6.1 ± 0.4
C=[N+]=[N-].C=[NH2+]>>C=N/[NH+]=C/N,55.6 ± 0.3,-34.5 ± 0.3
C[O-].[N-]=[N+]=C[N+](=O)[O-]>>C=O.N=[N+]=CN([O-])[O-],11.6 ± 0.6,-11.3 ± 0.6
C[O-].[N-]=[N+]=C[N+](=O)[O-]>>COC=[N+]=[N-].O=N[O-],34.2 ± 0.6,-10.9 ± 0.6
C[O-].[N-]=[N+]=C[N+](=O)[O-]>>[O-]CO.c1nnon1,45.2 ± 2.1,-36.5 ± 0.6
C=[N+]=[N-].O=N[O-]>>C=[N+]=NN([O-])[O-],19.4 ± 0.5,10.0 ± 0.4
C=[N+]=[N-].O=N[O-]>>C=[N+]([O-])[O-].N#N,29.0 ± 0.4,-36.5 ± 0.5
C=[N+]=[N-].O=N[O-]>>N#N.[CH2-]ON=O,30.9 ± 0.4,-6.5 ± 0.4
C=[N+]=[N-].O=N[O-]>>C=O.N#N.[N-]=O,30.9 ± 0.5,-7.5 ± 2.0
C=[N+]=[N-].O=N[O-]>>C=NN=O.[N-]=O,43.7 ± 2.0,36.3 ± 2.1
O=N[O-].[N-]=[N+]=CCl>>[Cl-].[N-]=[N+]=CON=O,23.5 ± 0.5,-7.3 ± 0.5
O=N[O-].[N-]=[N+]=CCl>>N#N.[O-][N+]([O-])=CCl,26.0 ± 0.5,-45.2 ± 0.5
O=N[O-].[N-]=[N+]=CCl>>C#[N+][N-]ON=O.[Cl-],39.9 ± 0.5,29.9 ± 0.5